Lowest calculated barriers found (gas phase, no zero-point energy; relative to the pair in contact; ±0.4 kcal/mol)

Start: N.[C-]#CC1CO1
1. N/C=[C-]\C1CO1; Ea = 36.3 kcal/mol; ΔE = 3.3 kcal/mol  (addition)
2. C#CC([O-])CN; Ea = 40.6 kcal/mol; ΔE = -26.2 kcal/mol
3. [C-]#CC(O)CN; Ea = 63.5 kcal/mol; ΔE = -24.4 kcal/mol